Isomers by computed energy, eV (gas phase, electronic energies; best shapes found; from a machine-learned potential, ±0.03 eV)

ClCC1=CCCCCO1 < ClCC1CCCC=CO1 < C=C1[C@H](C)CO[C@@H]1CCl < C=CCOC(C=C)CCl
0.00, 0.08, 0.11, 1.09

---

C[C@@H]1CS[C@H]2CC2=C1Cl < C[C@@H]1CS[C@]1(Cl)C1=CC1 < CC(CS)C(Cl)=C1C=C1
0.00, 1.07, 1.35

---

C=C1CC(OC)=NO1 < CN1OC2(CC2)C1=O < COC1=NOC12CC2 < CO/C(=N/O)C1=CC1 < COC(N=O)=C1CC1
0.00, 0.74, 1.51, 1.98, 2.15

---

FCC1=CCC(S)CCO1 < FC[C@@H]1CC[C@@H](S)C=CO1 < C=CC(CF)OCCC=S < C=CC(CF)OC/C=C\S
0.00, 0.09, 0.98, 1.02